Calculated reactions (gas phase, no zero-point energy; relative to separate molecules; closed-shell steps only)

product, barrier (kcal/mol)

NN.O=C/C=C\CC(=O)O
NNC(=O)C/C=C\C=O.O	39.9 ± 0.7

CCN.O
C.O.[CH]N	87.0 ± 0.3  (loss of methane)

C=CC(=C)C.N#Cc1ccc(CN)cc1
CC1=CC[C@@]2(CN)C=CC(C#N)=C[C@H]2C1	38.1 ± 1.1  ([4+2] cycloaddition)

CC(N)(O)O[SiH3]
CC(N)=O.O[SiH3]	24.2 ± 0.4
CC(=O)O.N[SiH3]	29.2 ± 0.4  (loss of acetic acid)
CC(=O)O[SiH3].N	36.2 ± 0.4  (loss of ammonia)
CC(=N)O.O[SiH3]	39.9 ± 0.4
CC(=N)O[SiH3].O	50.2 ± 0.5  (loss of water)

CC(=O)CCN.NO
CC(O)(CCN)ON	32.4 ± 0.6  (addition)

O=N[C@@H](Br)[C@H]1CNO1
C=N.O=CC(Br)N=O	40.3 ± 2.1  (retro-[2+2] cycloaddition)
C1=CON1.O/N=C\Br	47.1 ± 0.6
O=N/C(Br)=C\CNO	50.4 ± 0.6
O/N=C(/Br)C1CNO1	59.2 ± 0.6  ([1,3] hydrogen shift)
O=N[C@@H]1CNO[C@H]1Br	66.2 ± 0.6